Calculated reactions, lowest barriers found (gas phase, no zero-point energy; products apart)

reactant: C=C(C)C(N)C(=N)S
product: C=C(C)C(N)C(N)=S
barrier: 30.1 ± 0.6 kcal/mol
reaction energy: -12.6 ± 0.6 kcal/mol

reactant: C=C(C)C(N)C(=N)S
product: CC(C)=CN.N#CS
barrier: 43.1 ± 0.6 kcal/mol
reaction energy: 11.3 ± 0.6 kcal/mol

reactant: C=C(C)C(N)C(=N)S
product: C[C@@H]1CSC(=N)[C@@H]1N
barrier: 58.7 ± 2.1 kcal/mol
reaction energy: -20.1 ± 0.6 kcal/mol

reactant: C=C(C)C(N)C(=N)S
product: C=C=C.N/C=C(/N)S
barrier: 72.0 ± 0.6 kcal/mol
reaction energy: 42.5 ± 0.6 kcal/mol

reactant: C=C(C)C(N)C(=N)S
product: CC1(C)N=C(S)C1N
barrier: 81.6 ± 0.6 kcal/mol
reaction energy: 4.6 ± 0.6 kcal/mol

---

reactant: O=CC/N=C1/CS1
product: C=C(S)/N=C/C=O
barrier: 46.0 ± 2.1 kcal/mol
reaction energy: -5.5 ± 0.5 kcal/mol

reactant: O=CC/N=C1/CS1
product: C1=NC2(CS2)OC1
barrier: 50.1 ± 0.5 kcal/mol
reaction energy: -9.6 ± 0.5 kcal/mol

reactant: O=CC/N=C1/CS1
product: O=CC/N=C\C=S
barrier: 58.5 ± 0.5 kcal/mol
reaction energy: 0.7 ± 0.5 kcal/mol

---

reactant: N=CC1=C(F)CC(F)O1
product: F.N=Cc1occc1F
barrier: 54.5 ± 0.6 kcal/mol
reaction energy: 2.1 ± 0.6 kcal/mol

reactant: N=CC1=C(F)CC(F)O1
product: N=CC(=O)[C@@]1(F)C[C@@H]1F
barrier: 67.9 ± 2.1 kcal/mol
reaction energy: 20.2 ± 0.6 kcal/mol

reactant: N=CC1=C(F)CC(F)O1
product: F[C@@H]1C[C@]2(F)NC=C2O1
barrier: 68.9 ± 0.7 kcal/mol
reaction energy: 30.6 ± 0.6 kcal/mol

reactant: N=CC1=C(F)CC(F)O1
product: N=C[C-]1[OH+]C(F)C=C1F
barrier: 86.2 ± 0.6 kcal/mol
reaction energy: 68.2 ± 0.6 kcal/mol

reactant: N=CC1=C(F)CC(F)O1
product: N/C=C1/OC(F)C=C1F
barrier: 94.5 ± 0.6 kcal/mol
reaction energy: -0.5 ± 0.6 kcal/mol

reactant: N=CC1=C(F)CC(F)O1
product: C#N.FC1=COC(F)C1
barrier: 105.8 ± 0.7 kcal/mol
reaction energy: 13.8 ± 0.6 kcal/mol

---

reactant: NC(=O)C1=CB1
product: NC1=C=CBO1
barrier: 42.1 ± 0.4 kcal/mol
reaction energy: 12.8 ± 0.4 kcal/mol

reactant: NC(=O)C1=CB1
product: NBC=C=C=O
barrier: 46.4 ± 0.4 kcal/mol
reaction energy: -9.3 ± 0.4 kcal/mol

reactant: NC(=O)C1=CB1
product: N=C(O)C1=CB1
barrier: 47.3 ± 0.4 kcal/mol
reaction energy: 10.7 ± 0.4 kcal/mol

reactant: NC(=O)C1=CB1
product: NC1=C2BC2O1
barrier: 70.7 ± 0.5 kcal/mol
reaction energy: 67.4 ± 0.4 kcal/mol